Calculated reactions, lowest barriers found (gas phase, no zero-point energy; reactants and products apart; closed-shell steps only; machine-learned potential)

reactant: CC1=C(Cl)C(Br)SN1
product: Br.Cc1nscc1Cl
reaction energy: -9.8 ± 0.6 kcal/mol
barrier: 12.2 ± 0.6 kcal/mol

reactant: CC1=C(Cl)C(Br)SN1
product: CC(=N)[C@]1(Cl)S[C@@H]1Br
reaction energy: +9.0 ± 0.6 kcal/mol
barrier: 46.1 ± 2.1 kcal/mol

---

reactant: NN1CNC(CN=O)=CO1
product: [NH2+]=NCN/C(=C\[O-])CN=O
reaction energy: -6.7 ± 0.7 kcal/mol
barrier: 16.2 ± 2.1 kcal/mol

reactant: NN1CNC(CN=O)=CO1
product: C=N/C(=C\ONN)CN=O
reaction energy: +23.0 ± 0.7 kcal/mol
barrier: 64.9 ± 0.7 kcal/mol

---

reactant: C=C(C)C(C)(C)C(N)(F)Cl
product: C=C(C)C(C)(C)C(=N)F.Cl
reaction energy: +10.9 ± 0.7 kcal/mol
barrier: 26.7 ± 0.7 kcal/mol

reactant: C=C(C)C(C)(C)C(N)(F)Cl
product: C=C(C)C(C)(C)C(=N)Cl.F
reaction energy: +8.7 ± 0.7 kcal/mol
barrier: 48.6 ± 0.7 kcal/mol

reactant: C=C(C)C(C)(C)C(N)(F)Cl
product: CC1(C)C[C@]1(C)[C@](N)(F)Cl
reaction energy: +6.4 ± 0.7 kcal/mol
barrier: 83.7 ± 2.1 kcal/mol

reactant: C=C(C)C(C)(C)C(N)(F)Cl
product: C[C@H]1CN[C@@](F)(Cl)C1(C)C
reaction energy: -13.0 ± 0.7 kcal/mol
barrier: 91.2 ± 0.7 kcal/mol

reactant: C=C(C)C(C)(C)C(N)(F)Cl
product: C=C(C)C(C)C.N=C(F)Cl
reaction energy: +21.6 ± 0.7 kcal/mol
barrier: 105.4 ± 0.7 kcal/mol

---

reactant: CN1OC12N=CCO2
product: C=N.O=C1N=CCO1
reaction energy: -39.7 ± 0.6 kcal/mol
barrier: 44.2 ± 2.1 kcal/mol

reactant: CN1OC12N=CCO2
product: C=NC1(O)N=CCO1
reaction energy: -41.9 ± 0.6 kcal/mol
barrier: 47.7 ± 0.6 kcal/mol

reactant: CN1OC12N=CCO2
product: CN(O)c1ncco1
reaction energy: -19.3 ± 0.6 kcal/mol
barrier: 65.9 ± 0.6 kcal/mol

reactant: CN1OC12N=CCO2
product: CN1OC12N[C]CO2
reaction energy: +33.3 ± 0.6 kcal/mol
barrier: 79.2 ± 0.6 kcal/mol

reactant: CN1OC12N=CCO2
product: CO/N=C1\N=CCO1
reaction energy: -5.3 ± 0.6 kcal/mol
barrier: 86.7 ± 0.6 kcal/mol

---

reactant: C#CNC(=C)N.CSCC=S
product: C#C/N=C(\N)CSCCSC
reaction energy: -37.7 ± 0.8 kcal/mol
barrier: 13.0 ± 0.8 kcal/mol

---

reactant: CC[C@H](S)[C@@](C)(S)CC
product: C/C=C(\C)C(S)CC.S
reaction energy: +17.5 ± 0.7 kcal/mol
barrier: 62.2 ± 0.6 kcal/mol

reactant: CC[C@H](S)[C@@](C)(S)CC
product: C=C(CC)C(S)CC.S
reaction energy: +19.2 ± 0.6 kcal/mol
barrier: 62.2 ± 0.6 kcal/mol

reactant: CC[C@H](S)[C@@](C)(S)CC
product: CCC(C)=S.CCCS
reaction energy: +17.2 ± 0.6 kcal/mol
barrier: 72.1 ± 0.6 kcal/mol

reactant: CC[C@H](S)[C@@](C)(S)CC
product: CC.CCC(S)C(C)=S
reaction energy: +16.1 ± 0.6 kcal/mol
barrier: 73.3 ± 0.6 kcal/mol

reactant: CC[C@H](S)[C@@](C)(S)CC
product: CCC(C)S.CCC=S
reaction energy: +20.8 ± 0.6 kcal/mol
barrier: 75.8 ± 0.6 kcal/mol

reactant: CC[C@H](S)[C@@](C)(S)CC
product: CCC(S)C(C)(C)CS
reaction energy: -0.5 ± 0.6 kcal/mol
barrier: 86.7 ± 0.6 kcal/mol